[1,5] hydrogen shift, calculated (gas phase, no zero-point energy; closed-shell steps only)

barrier, reaction energy in kcal/mol
O=C1CN=C(O)C1=O | O=C1C=NC(O)=C1O | 94.8 ± 2.1 | +11.3 ± 0.6
C/C(N)=C/C=C=O | CC(=N)/C=C\C=O | 35.8 ± 0.5 | +1.1 ± 0.5
OC1=C2CC2=CNC1 | OC1CN=CC2=C1C2 | 49.3 ± 0.6 | +2.1 ± 0.6
CC/C(N)=C(\O)C(=S)C=O | CCC(=N)/C(O)=C(\S)C=O | 8.1 ± 0.7 | +5.5 ± 0.7
CO/C(=C/O)C(=O)F | CO/C(C=O)=C(/O)F | 11.6 ± 0.6 | +11.0 ± 0.6
Oc1c[nH]cc1Cl | OC1=C(Cl)CN=C1 | 45.7 ± 0.5 | +9.0 ± 0.5
CC=C=NC(=O)Cl | CC#C/N=C(\O)Cl | 38.7 ± 0.5 | +14.8 ± 0.5
C/N=C1\C(=C\Cl)CC1N | C=NC1=C(CCl)CC1N | 38.7 ± 0.7 | +1.5 ± 0.6
N=C1CNCC=N1 | NC1=NC=CNC1 | 64.4 ± 0.5 | -8.6 ± 0.5
C=C1C=CCC1=C=CCN | CC1=CC=CC1=C=CCN | 84.0 ± 0.7 | -4.1 ± 0.7
Cc1c(N)c[nH]c1F | CC1=C(N)CN=C1F | 40.7 ± 0.6 | -3.8 ± 0.6
CCC1C(Cl)=C1C=O | CCC1=C(Cl)C/1=C/O | 57.2 ± 0.6 | +14.0 ± 0.6
C/C=C(\C#N)B(C)C | C=CC(=C=N)B(C)C | 60.8 ± 0.6 | +22.4 ± 0.6
CO/C(=N/O)C(F)=C(C)C | CO/C(N=O)=C(\F)C(C)C | 38.9 ± 0.7 | +18.3 ± 0.7
NCC(=O)/C(Br)=C1/CSCN1 | NC/C(O)=C(\Br)C1=NCSC1 | 6.8 ± 0.8 | +3.3 ± 0.8